Calculated reactions (electronic energies, gas phase; relative to separate molecules; products in contact; closed-shell steps only; from a machine-learned potential)

COC([C:2](PC)=[CH2:1])/[CH:3]=C/[CH3:4] → CO[C@@H]1[C@:2](PC)([CH3:1])[C@@H:3]1C=[CH2:4] (rearrangement): broken C4–H5; formed C1–H5, C2–C3; activation energy 56 ± 1 kcal/mol, energy change 7 ± 1 kcal/mol

COC([C:2](PC)=[CH2:1])/[CH:3]=[CH:4]/C → CO[C@H]1[C@:2]2(PC)[CH2:1][C@@H:4](C)[C@H:3]12 (rearrangement): formed C1–C4, C2–C3; activation energy 73 ± 2 kcal/mol, energy change 11 ± 1 kcal/mol

C=C(P[CH3:1])C(OC)/[CH:2]=[CH:3]/C → C=C1P[CH2:1][C@H:2]([CH2:3]C)[C@@H]1OC (rearrangement): broken C1–H4; formed C1–C2, C3–H4; activation energy 95 ± 1 kcal/mol, energy change -18 ± 1 kcal/mol

CC(=O)/[O+]=[CH:1]/C=C(/C)O[BH3-:2] → CC(=O)O[CH2:1]/C=C(/C)O[BH2:2] ([1,5] hydrogen shift): broken B2–H3; formed C1–H3; activation energy 11 ± 1 kcal/mol, energy change -32 ± 1 kcal/mol

CC(F)(Cl)O[NH2:2].N#CC(SN1NO1)=[O:1] → CC(F)(Cl)O[NH-:2].N#C/C(=[S+]/N1NO1)[OH:1] (hydrogen transfer between molecules): broken N2–H3; formed O1–H3; activation energy 52 ± 2 kcal/mol, energy change 45 ± 2 kcal/mol